Loss of hydrogen sulfide, calculated (electronic energies, gas phase; closed-shell steps only; machine-learned potential)

barrier in kcal/mol
CC(C)C(S)N/C=C/N → CC(C)=CN/C=C/N.S: 38.8 ± 0.6
CC(C)C(S)N/C=C/N → CC(C)/C=N\C=C\N.S: 34.9 ± 0.6
CC(S)(CF)/C(C#N)=C/N → C=C(CF)/C(C#N)=C/N.S: 58.0 ± 0.7
CC(C)C[C@H](C)[C@@H](C)S → C=CC(C)CC(C)C.S: 69.8 ± 0.7
NC(N)=C(O)S → NC(N)=C=O.S: 59.4 ± 0.5
CCSC(C)S → C=CSCC.S: 60.8 ± 0.4
CC[C@H](C)[C@H](C)S → C=CC(C)CC.S: 69.0 ± 0.5
CC[C@H](C)[C@H](C)S → C/C=C(/C)CC.S: 66.0 ± 0.5
CCC(C)(S)C#CN → CCC(C)=C=C=N.S: 55.0 ± 0.6
NC/C(S)=C(/O)CS → C=C(O)C(=S)CN.S: 56.3 ± 0.6
CCC(C)(S)C#CN → C/C=C(\C)C#CN.S: 57.4 ± 2.1
C=C1CC[C@]1(O)[C@@H](O)S → C=C1CCC1(O)C=O.S: 49.4 ± 0.6